Isomers by computed energy, kJ/mol (gas phase, electronic energies; best shapes found)

isomer,energy
CO[C@H]1NC(=O)[C@H](C)S1,0
CO/C=N/C(=O)C(C)S,58 ± 3
CO/C=N/[C@]1(O)S[C@H]1C,121 ± 3
CO/C=[NH+]/C([O-])=C(/C)S,180 ± 3

---

isomer,energy
C=CC(F)(CO)C(C)=O,0
CC1=C(C(C)(O)F)CO1,48 ± 3
C=C=C(CO)C(C)(O)F,55 ± 3

---

isomer,energy
C=C(CC)C1=C(N)CCO1,0
CCC1=C2OCCC2(N)C1,89 ± 3
CCC1=[C-][O+]2CCC2(N)C1,287 ± 3

---

isomer,energy
C[C@@H](N)C(=O)[C@H](C)ON,0
C/C(ON)=C(/O)C(C)N,36 ± 3
C[C@H]1N[C@]1(O)[C@H](C)ON,72 ± 3

---

isomer,energy
CC=C=C([SiH3])/C=C/C,0
CC=C=C([SiH3])/C=C\C,12 ± 2
C=C=C/C(=C/[SiH3])CC,24 ± 2
C/C=C/C(=C=[SiH2])CC,67 ± 2
C=CC1C([SiH3])=C1CC,70 ± 2
C/C=C1\[C@H]2[C@H](C)[C@@]12[SiH3],80 ± 2

---

isomer,energy
O=NC1=NSCCC1,0
[O-]/N=C1\CCC=[S+]N1,143 ± 9
CC/C=C(/N=O)N=S,168 ± 9
C=CCC(N=O)N=S,190 ± 9